Computed reactions, easiest found (gas phase, electronic energies; relative to the pair in contact; products in contact; closed-shell steps only; ±0.8 kcal/mol)

Start: C=[OH+].FC(F)(F)c1ccc(CBr)cc1

| product | barrier (kcal/mol) | reaction energy (kcal/mol) | kind |
|---|---|---|---|
| C=O.F.F[C+](F)c1ccc(CBr)cc1 | 5.7 | -1.9 | loss of hydrogen fluoride |

Start: C[C+](C)C.O=[N+]([O-])CBr

| product | barrier (kcal/mol) | reaction energy (kcal/mol) | kind |
|---|---|---|---|
| CC(C)(C)O/[N+](O)=C/Br | 72.0 | -8.2 | addition |